Computed reactions, easiest found (electronic energies, gas phase; closed-shell steps only; machine-learned potential, ±0.9 kcal/mol)

# CN(C)c1ccc(OS(=O)(=O)O)o1
→ CN1C[C@@]12C=C[C@@H](OS(=O)(=O)O)O2: barrier 83.1 kcal/mol, reaction energy 16.6 kcal/mol